Calculated reactions (gas phase, no zero-point energy; relative to separate molecules; ±0.9 kcal/mol)

reactant: CC(C)C1=CC(=O)[CH:2]=CC1=[O:1].[CH2:3]=[PH:4]
product: CC(C)C1=CC(=O)[CH:2]2C=C1[O:1][PH:4][CH2:3]2
bonds: formed O1–P4, C2–C3
barrier: 33.0 kcal/mol
reaction energy: 10.2 kcal/mol

reactant: CC(C)[C:2]1=CC(=[O:1])C=CC1=O.[CH2:3]=[PH:4]
product: CC(C)[C:2]12C=C(C=CC1=O)[O:1][CH2:3][PH:4]2
bonds: formed O1–C3, C2–P4
barrier: 37.0 kcal/mol
reaction energy: 25.1 kcal/mol